Computed reactions, easiest found (gas phase, electronic energies; relative to separate molecules; from a machine-learned potential, ±0.9 kcal/mol)

Start: N#CSC1=CC1.N/C=C(\Cl)CN
1. N#CSC1(C(Cl)(C=N)CN)CC1; Ea = 18 kcal/mol, reaction energy -49 kcal/mol